Computed activation energies (gas phase, no zero-point energy; relative to separate molecules; closed-shell steps only)

Reactions of O=C(O)OCNS
1. C=NS.O=C(O)O; barrier 118 ± 2 kJ/mol
2. O=C=O.OCNS; barrier 185 ± 2 kJ/mol
3. OC1(O)OCN1S; barrier 287 ± 2 kJ/mol


Reactions of CC[C@@H](O)[C@](C)(CCl)SC
1. C=C(C)SC.CCC(O)Cl; barrier 273 ± 3 kJ/mol
2. CC.CSC(C)(C=O)CCl; barrier 408 ± 3 kJ/mol


Reactions of C/C=N/OCN.S=C1CCO1
1. C/C=N/OCNCCC(O)=S; barrier 205 ± 4 kJ/mol


Reactions of C/C(C=O)=C\C#CC1(Cl)CO1
1. CC1(C=O)C=C=C=C(Cl)CO1; barrier 307 ± 3 kJ/mol
2. C/C(C=O)=C\C=C=C(Cl)C=O; barrier 352 ± 9 kJ/mol


Reactions of C=C(CC)C(C)(O)CC
1. C=C.CC/C(C)=C(/C)O; barrier 247 ± 2 kJ/mol
2. C=C(CC)C(=C)CC.O; barrier 283 ± 2 kJ/mol
3. C=C(CC)/C(C)=C/C.O; barrier 290 ± 2 kJ/mol
4. CC[C@@]1(C)O[C@]1(C)CC; barrier 314 ± 2 kJ/mol
5. C.C=C(CC)C(=O)CC; barrier 362 ± 2 kJ/mol
6. C=CCC.CCC(C)=O; barrier 364 ± 2 kJ/mol
7. C=C(CC)C(C)=O.CC; barrier 364 ± 2 kJ/mol


Reactions of CC(=S)N1ON1C.NNC#CCl
1. C/C(=N\N(C)[O-])SC(Cl)=C=[NH+]N; barrier 45 ± 4 kJ/mol
2. C=C(S/C(Cl)=C/NN)N1ON1C; barrier 131 ± 9 kJ/mol


Reactions of CCC1=C[C@@H](C[C@@H]2CCO2)C1
1. C=C(/C=C/CC1CCO1)CC; barrier 155 ± 2 kJ/mol


Reactions of ClCN1CCO1.OON(O)C=S
1. OON(O)C1OCCN(CCl)S1; barrier 183 ± 9 kJ/mol